Substituent effects on [R]CS(=O)(=O)Cl with hydrogen bromide, calculated (electronic energies, gas phase; reactants and products apart; closed-shell steps only; lowest routes found; from a machine-learned potential, ±0.6 kcal/mol)

R = 2-oxopropyl: Br.CC(=O)CCS(=O)(=O)Cl → CC(=O)CCBr.O=S(O)Cl

| R | barrier relative to R = H (kcal/mol) | reaction energy (kcal/mol) |
|---|---|---|
| dihydroxyboryl | 0.4 | 5.5 |
| 2-oxopropyl | -4.2 | 2.9 |
| trifluoromethyl | -0.8 | -3.4 |
| fluoromethyl | -4.6 | 0.2 |
| oxiranyl | -9.6 | 0.9 |
| H | 0.0 | 2.9 |
| isopropenyl | -17.2 | 1.9 |
| isopropyl | -7.4 | 1.9 |
| chloro | -7.7 | -0.6 |
| methylsulfonyl | -0.4 | -2.1 |
| methoxymethyl | -4.5 | 1.6 |
(R = H: 63.2 kcal/mol)